Computed reactions and barriers (gas phase, electronic energies; relative to separate molecules; ±0.6 kcal/mol)

[ClH:3].c1coc([C:1]#[N:2])c1 → c1coc([C:1](=[NH:2])[Cl:3])c1 (addition): broken Cl3–H4; formed C1–Cl3, N2–H4; barrier 38.4 kcal/mol   reaction energy -6.3 kcal/mol

N#Cc1c[cH:1][cH:2]o1.[ClH:3] → N#CC1=C[CH2:1][CH:2]([Cl:3])O1 (addition): broken Cl3–H4; formed C1–H4, C2–Cl3; barrier 42.8 kcal/mol   reaction energy -0.3 kcal/mol

N#Cc1c[cH:1][cH:2]o1.[ClH:3] → N#CC1=C[CH:1]([Cl:3])[CH2:2]O1 (addition): broken Cl3–H4; formed C1–Cl3, C2–H4; barrier 43.0 kcal/mol   reaction energy 1.7 kcal/mol

N#C[c:2]1occ[cH:1]1.[ClH:3] → N#C[C@H:2]1OC=C[C@@H:1]1[Cl:3] (addition): broken Cl3–H4; formed C1–Cl3, C2–H4; barrier 43.0 kcal/mol   reaction energy 3.6 kcal/mol

N#C[c:2]1occ[cH:1]1.[ClH:3] → N#C[C:2]1([Cl:3])OC=C[CH2:1]1 (addition): broken Cl3–H4; formed C1–H4, C2–Cl3; barrier 47.4 kcal/mol   reaction energy 5.3 kcal/mol